Retro-[2+2] cycloaddition, calculated (gas phase, no zero-point energy; products apart; closed-shell steps only)

(reaction energy, barrier; kcal/mol)
OC#CCC1COC1 → C=CCC#CO.C=O: +9.7 ± 0.3, 68.4 ± 0.3
C[C@@H]1OC(C)(C)[C@@H]1O → CC(C)=CO.CC=O: +8.4 ± 0.3, 59.8 ± 0.3
C[C@@H](F)[C@H]1CC(=C=C=O)O1 → C=C=C=C=O.CC(F)C=O: +27.1 ± 0.7, 63.2 ± 0.7
COCC1=CCO1 → C#CCOC.C=O: +21.3 ± 0.3, 75.3 ± 0.3
C=C[C@@H]1C(=O)C[C@@H]1C → C=C/C=C\C.C=C=O: +21.1 ± 0.3, 46.8 ± 0.3
C[C@@H](F)[C@H]1CC(=C=C=O)O1 → C=CC(C)F.O=C=C=C=O: -8.4 ± 0.7, 43.4 ± 0.8
CCC1=C[C@@H]([C@H](C)F)O1 → C#CCC.CC(F)C=O: +20.8 ± 0.6, 73.0 ± 0.6
SCC1CCC1 → C=C.C=CCS: +22.9 ± 0.4, 69.2 ± 2.0
C[C@@H]1NO[C@]1(C)CS → CC(=O)CS.CC=N: -33.7 ± 0.6, 39.9 ± 2.1
CCC(F)C1=CCO1 → C#CC(F)CC.C=O: +22.4 ± 0.6, 81.2 ± 0.6